[R]CSSCCF: computed barriers against R (electronic energies, gas phase; products apart; closed-shell steps only; lowest routes found; from a machine-learned potential, ±0.6 kcal/mol)

R = isopropenyl: C=C(C)CSSCCF → C=C(C)C=S.FCCS

| R | barrier relative to R = H (kcal/mol) | reaction energy (kcal/mol) |
|---|---|---|
| H | 0.0 | +32.0 |
| bromo | -0.8 | +27.5 |
| tert-butyl | -0.2 | +27.1 |
| propynyl | -5.0 | +26.1 |
| isopropenyl | -2.3 | +23.3 |
(R = H: 71.8 kcal/mol)